Calculated reaction energies (gas phase, electronic energies; products apart; closed-shell steps only; ±0.6 kcal/mol)

CC1(C)NN=CC1=C=N

| product | reaction energy (kcal/mol) | kind |
|---|---|---|
| CC1(C)NN=CC12C=N2 | 18.1 |  |
| C.Cc1[nH]ncc1C#N | -33.0 | loss of methane |
| C=C(C)N/N=C\C#CN | 27.8 |  |
| C=C(C)C(=C=N)CN=N | 22.4 |  |
| CC1(C)N=NC=C1C=N | -5.5 | [1,5] hydrogen shift |

---

CC#C/N=C(\C)C1C=N1

| product | reaction energy (kcal/mol) | kind |
|---|---|---|
| [C-]#[N+]C/C(C)=N/C#CC | -18.2 |  |
| C=C(N=C=CC)C1C=N1 | -2.2 | [1,5] hydrogen shift |